Isomers by computed energy, kJ/mol (gas phase, electronic energies; best shapes found; ±1.2 kJ/mol)

isomer,energy
CC1CCOC1=O,0
CC1(C(=O)O)CC1,43
CC1=C(O)OCC1,102
CC(=C=O)CCO,146

isomer,energy
Clc1cn[nH]c1,0
Cl[C@]12C=N[C@H]1N2,262
ClC1=CN2NC12,327